Calculated reactions (electronic energies, gas phase; closed-shell steps only)

{
 "reactant": "CC(O)(O)C(C)(CN)CN",
 "reactions_kcal_mol": [
  {
   "product": "CC(=O)C(C)(CN)CN.O",
   "barrier": 41.9,
   "error": 0.7,
   "type": "loss of water"
  },
  {
   "product": "CC(=O)O.CC(CN)CN",
   "barrier": 84.3,
   "error": 0.7,
   "type": "loss of acetic acid"
  },
  {
   "product": "C.CC(CN)(CN)C(=O)O",
   "barrier": 85.2,
   "error": 0.7,
   "type": "loss of methane"
  }
 ]
}

---

{
 "reactant": "CC(C)(N)C(C)(O)CN",
 "reactions_kcal_mol": [
  {
   "product": "C/C(=C\\N)C(C)(C)N.O",
   "barrier": 73.1,
   "error": 0.7,
   "type": "loss of water"
  },
  {
   "product": "C=C(C)C(C)(O)CN.N",
   "barrier": 80.4,
   "error": 0.6,
   "type": "loss of ammonia"
  },
  {
   "product": "C.CC(C)(N)C(=O)CN",
   "barrier": 86.9,
   "error": 0.7,
   "type": "loss of methane"
  },
  {
   "product": "C=C(O)C(C)(C)N.[CH2-][NH3+]",
   "barrier": 91.2,
   "error": 0.6
  },
  {
   "product": "CC(C)=N.CC(O)CN",
   "barrier": 102.3,
   "error": 0.7
  },
  {
   "product": "C.CC(C)(N)/C(O)=C/N",
   "barrier": 105.4,
   "error": 0.6,
   "type": "loss of methane"
  }
 ]
}

---

{
 "reactant": "C=CC(N)C/C=C(/F)BO",
 "reactions_kcal_mol": [
  {
   "product": "C=CC(F)(BO)C/C=C/N",
   "barrier": 42.7,
   "error": 0.7,
   "type": "[3,3] sigmatropic shift"
  },
  {
   "product": "C=CC(F)BO.C=CC=N",
   "barrier": 51.5,
   "error": 0.7
  },
  {
   "product": "C=C=CN.C=CC(F)BO",
   "barrier": 69.0,
   "error": 0.8
  },
  {
   "product": "C=C[C@H]1C[C@@H]([C@@H](F)BO)N1",
   "barrier": 69.5,
   "error": 0.7
  },
  {
   "product": "C=[C-]C([NH3+])C/C=C(/F)BO",
   "barrier": 76.9,
   "error": 0.7,
   "type": "[1,3] hydrogen shift"
  }
 ]
}

---

{
 "reactant": "C#Cn1nc(N)cc1O",
 "reactions_kcal_mol": [
  {
   "product": "C=C=[N+]1N=C(N)C=C1[O-]",
   "barrier": 36.1,
   "error": 0.6,
   "type": "[1,5] hydrogen shift"
  },
  {
   "product": "C#Cn1nc(O)cc1N",
   "barrier": 57.0,
   "error": 0.6,
   "type": "[1,5] shift of a group"
  },
  {
   "product": "C#CN/N=C(/N)C=C=O",
   "barrier": 64.9,
   "error": 0.6
  },
  {
   "product": "C#Cn1[nH]c(=N)cc1O",
   "barrier": 64.9,
   "error": 0.6,
   "type": "[1,3] hydrogen shift"
  }
 ]
}

---

{
 "reactant": "O[C@]12CN[C@@]1(Cl)O2",
 "reactions_kcal_mol": [
  {
   "product": "O=C(O)CN[C]Cl",
   "barrier": 14.1,
   "error": 0.5
  },
  {
   "product": "O=C(Cl)C1(O)CN1",
   "barrier": 19.3,
   "error": 0.5
  },
  {
   "product": "OC1(O)CN=C1Cl",
   "barrier": 51.0,
   "error": 0.5
  }
 ]
}

---

{
 "reactant": "CCN1CC1(O)F",
 "reactions_kcal_mol": [
  {
   "product": "CCNCC(=O)F",
   "barrier": 39.0,
   "error": 0.5
  },
  {
   "product": "CCN1CC1=O.F",
   "barrier": 39.2,
   "error": 0.5,
   "type": "loss of hydrogen fluoride"
  },
  {
   "product": "CCN(C)C(=O)F",
   "barrier": 48.1,
   "error": 0.5
  },
  {
   "product": "C/C=N/C(C)(O)F",
   "barrier": 59.2,
   "error": 2.1
  },
  {
   "product": "CCN1C=C1O.F",
   "barrier": 60.9,
   "error": 0.5,
   "type": "loss of hydrogen fluoride"
  },
  {
   "product": "CC/N=C(\\O)CF",
   "barrier": 61.0,
   "error": 0.5
  },
  {
   "product": "CCN1C=C1F.O",
   "barrier": 91.2,
   "error": 0.5,
   "type": "loss of water"
  }
 ]
}

---

{
 "reactant": "O=C(Cl)C1(Cl)CCCCO1",
 "reactions_kcal_mol": [
  {
   "product": "O=C(Cl)C(=O)CCCCCl",
   "barrier": 66.5,
   "error": 0.7
  },
  {
   "product": "O=CCCC/C(Cl)=C(\\O)Cl",
   "barrier": 70.5,
   "error": 0.7
  },
  {
   "product": "C=CCCO/C(Cl)=C(\\O)Cl",
   "barrier": 77.9,
   "error": 0.7
  },
  {
   "product": "C=CCCC(O)(Cl)C(=O)Cl",
   "barrier": 78.6,
   "error": 0.7
  },
  {
   "product": "O=C1OCCCCC1(Cl)Cl",
   "barrier": 83.8,
   "error": 0.7
  },
  {
   "product": "O=C(Cl)/C(Cl)=C/CCCO",
   "barrier": 87.8,
   "error": 0.7
  },
  {
   "product": "O[C@]1(Cl)[C@H]2CC[C@]1(Cl)OC2",
   "barrier": 93.8,
   "error": 0.7
  },
  {
   "product": "O=C1CCCCOC1(Cl)Cl",
   "barrier": 101.9,
   "error": 0.7
  }
 ]
}

---

{
 "reactant": "CC#Cc1c[nH]c(=O)nc1N",
 "reactions_kcal_mol": [
  {
   "product": "CC#Cc1cnc(O)nc1N",
   "barrier": 36.6,
   "error": 0.8,
   "type": "[1,3] hydrogen shift"
  },
  {
   "product": "CC#Cc1c[nH]c(=O)[nH]c1=N",
   "barrier": 44.6,
   "error": 0.8,
   "type": "[1,3] hydrogen shift"
  },
  {
   "product": "CC=C=C1C=[NH+]C([O-])=NC1=N",
   "barrier": 64.5,
   "error": 0.8,
   "type": "[1,5] hydrogen shift"
  },
  {
   "product": "CC#Cc1cnc(=O)[nH]c1N",
   "barrier": 73.9,
   "error": 0.8,
   "type": "[1,5] hydrogen shift"
  },
  {
   "product": "CC#CC(C=N)C(=N)N=C=O",
   "barrier": 86.0,
   "error": 0.8
  }
 ]
}